Isomers, calculated energies in kJ/mol (gas phase, no zero-point energy; best shapes found; ±3 kJ/mol)

| isomer | energy |
|---|---|
| CC1(Cl)C=C(N(N)P)CC1 | 0 |
| CCC(C)(Cl)C#C[N-]P[NH3+] | 85 |
| CCC(C)(Cl)C#CN(N)P | 170 |
| CCC(C)(Cl)/C=[C-]/[N+](N)=P | 231 |

| isomer | energy |
|---|---|
| COCC1=NN=CCC1 | 0 |
| COCC1C=NN=CC1 | 14 |
| COCC1CC=CN=N1 | 39 |
| COCC1=[NH+][N-]C=CC1 | 57 |
| C=C/C=N\N=C/COC | 70 |
| C=C/C=N\N=C\COC | 73 |
| COC[C@@H]1[C@@H]2CC=NN12 | 78 |